Loss of hydrogen fluoride: 6 computed examples (gas phase, electronic energies; closed-shell steps only; machine-learned potential, ±0.6 kcal/mol)

barrier in kcal/mol
COC1(C(N)F)CC1 → COC1(C=N)CC1.F: 39.1
C=C(F)C(CF)PCF → C=PC(CF)C(=C)F.F: 56.2
C=C(C)[C@]1(Cl)CCC[C@@H]1F → C=C(C)C1(Cl)C=CCC1.F: 58.7
BO[C@H](O)[C@@](F)(CO)OC → BO/C(O)=C(\CO)OC.F: 64.0
CCCC1(F)CC1 → CCC=C1CC1.F: 69.2
C=C(F)C(CF)PCF → C=C=C(CF)PCF.F: 74.5